Calculated relative energies of isomers, kcal/mol (electronic energies, gas phase; best shapes found)

| isomer | energy |
|---|---|
| O=C(Br)SN(O)CO | 0.0 |
| ON1COC(O)(Br)S1 | 6.8 ± 0.6 |
| OC(=S)OCN(O)Br | 13.2 ± 0.6 |

---

| isomer | energy |
|---|---|
| CC(=S)C1=NCOC1 | 0.0 |
| C=N/C=C(\C)SC=O | 5.6 ± 0.6 |
| CC1=C=NCOCS1 | 31.9 ± 0.6 |
| CC1([S-])C#[N+]COC1 | 58.1 ± 0.6 |

---

| isomer | energy |
|---|---|
| C=C=C1C=CC=CO1 | 0.0 |
| C#C/C=C\C(=O)C=C | 6.5 ± 0.3 |
| C=CC1=CC=C=CO1 | 25.3 ± 0.3 |
| C1=C2[CH-][O+]=C3[C@H]2[C@@H]3C1 | 90.3 ± 0.6 |

---

| isomer | energy |
|---|---|
| CB[C@](C)(F)C(=O)[C@@H](C)Cl | 0.0 |
| CBC(C)(F)/C(O)=C(/C)Cl | 12.3 ± 0.7 |
| C[BH-](C(C)Cl)C(C)(F)C#[O+] | 31.6 ± 0.7 |